Calculated reaction energies (electronic energies, gas phase; reactants and products apart; closed-shell steps only; from a machine-learned potential, ±3 kJ/mol)

Reactant: CC#CC/C(O)=C\C1CCC1
Product: C=C=CC.O=C=CC1CCC1
Reaction energy: 81 kJ/mol

Reactant: CC#CC/C(O)=C\C1CCC1
Product: C=C=C1CC1(O)CC1CCC1
Reaction energy: 91 kJ/mol

Reactant: CC#CC/C(O)=C\C1CCC1
Product: CC#CC.O=C=CC1CCC1
Reaction energy: 64 kJ/mol

Reactant: CC[C@@H]1CCO[C@H]1NC#CO
Product: CCC(/C=N/C#CO)CCO
Reaction energy: 41 kJ/mol

Reactant: CC[C@@H]1CCO[C@H]1NC#CO
Product: CC[C@@H]1CC[C@@]2(O)[C]N[C@@H]1O2
Reaction energy: -96 kJ/mol

Reactant: CC[C@@H]1CCO[C@H]1NC#CO
Product: C=C[C@@H](CC)[C@@H](O)NC#CO
Reaction energy: 34 kJ/mol

Reactant: CC[C@@H]1CCO[C@H]1NC#CO
Product: CCCCCO/C=N/C#CO
Reaction energy: 23 kJ/mol

Reactant: CC1=NNCC(C)(O)O1
Product: CC(=O)CNNC(C)=O
Reaction energy: 0 kJ/mol

Reactant: CC1=NNCC(C)(O)O1
Product: CC(=O)CN/N=C(/C)O
Reaction energy: 28 kJ/mol

Reactant: CC1=NNCC(C)(O)O1
Product: C=C(O)CN/N=C(/C)O
Reaction energy: 64 kJ/mol

Reactant: CC1=NNCC(C)(O)O1
Product: C=C(C)O.CC(=O)N=N
Reaction energy: 168 kJ/mol

Reactant: CC1=NNCC(C)(O)O1
Product: C=C(O)CNNC(C)=O
Reaction energy: 37 kJ/mol

Reactant: CC1=NNCC(C)(O)O1
Product: CC(=N)OC(C)(O)C=N
Reaction energy: -23 kJ/mol

Reactant: C/C=C(/O)Cc1ccc(C)cc1
Product: CC/C(O)=C/c1ccc(C)cc1
Reaction energy: -20 kJ/mol

Reactant: C/C=C(/O)Cc1ccc(C)cc1
Product: CC=C=O.Cc1ccc(C)cc1
Reaction energy: 72 kJ/mol

Reactant: C/C=C(/O)Cc1ccc(C)cc1
Product: C=C1C=CC(C/C(O)=C\C)C=C1
Reaction energy: 122 kJ/mol

Reactant: C#CSCPO.N=COCO
Product: C#CSCPOC=N.OCO
Reaction energy: 22 kJ/mol

Reactant: CC/C=C(/C=S)NC
Product: CCC1SC=C1NC
Reaction energy: 20 kJ/mol

Reactant: CC/C=C(/C=S)NC
Product: C/C=C\C(=C/S)NC
Reaction energy: 21 kJ/mol

Reactant: CC/C=C(/C=S)NC
Product: CN/C(=C/S)C1CC1
Reaction energy: 53 kJ/mol

Reactant: CC/C=C(/C=S)NC
Product: C=N.CCC=C=CS
Reaction energy: 167 kJ/mol